Calculated reaction path (gas phase, electronic energies; machine-learned potential, ±0.6 kcal/mol)

C=C(CN(C)C)C(C)=O → C=[N+](C)C/C(C)=C(/C)[O-] ([1,5] hydrogen shift)

Reactant (Å):
C 0.17 -1.80 -0.71
C 0.35 -0.88 0.24
C -0.79 -0.42 1.13
N -1.55 0.72 0.64
C -0.76 1.94 0.54
C -2.25 0.45 -0.59
C 1.70 -0.27 0.47
C 2.81 -0.57 -0.50
O 1.89 0.44 1.44
H 0.97 -2.12 -1.37
H -0.79 -2.27 -0.85
H -0.39 -0.16 2.11
H -1.49 -1.25 1.26
H -1.42 2.78 0.34
H -0.23 2.12 1.48
H -0.01 1.90 -0.27
H -1.58 0.30 -1.45
H -2.87 -0.44 -0.48
H -2.90 1.30 -0.82
H 2.53 -0.28 -1.51
H 3.69 -0.01 -0.19
H 3.05 -1.63 -0.50

Transition state (Å), 36.0 kcal/mol above it:
C -0.19 -1.38 -0.93
C 0.34 -0.88 0.29
C -0.70 -0.49 1.28
N -1.39 0.65 0.62
C -0.75 1.96 0.73
C -2.10 0.34 -0.49
C 1.63 -0.25 0.39
C 2.68 -0.58 -0.65
O 1.92 0.52 1.31
H 0.49 -1.48 -1.77
H -0.88 -2.23 -0.85
H -0.28 -0.14 2.22
H -1.45 -1.26 1.45
H -1.36 2.69 0.21
H -0.68 2.22 1.78
H 0.26 1.96 0.32
H -1.06 -0.50 -1.24
H -2.80 -0.48 -0.39
H -2.37 1.16 -1.14
H 2.37 -0.23 -1.64
H 3.61 -0.09 -0.38
H 2.84 -1.66 -0.72

Product (Å), at 29.6 kcal/mol:
C -0.20 -1.44 -1.04
C 0.35 -0.81 0.18
C -0.63 -0.50 1.23
N -1.36 0.67 0.66
C -0.72 1.98 0.81
C -2.38 0.50 -0.13
C 1.63 -0.23 0.29
C 2.67 -0.53 -0.78
O 1.95 0.54 1.22
H 0.56 -1.63 -1.79
H -0.72 -2.39 -0.84
H -0.15 -0.17 2.15
H -1.38 -1.27 1.42
H -1.02 2.63 -0.00
H -1.05 2.40 1.76
H 0.36 1.83 0.84
H -0.96 -0.79 -1.52
H -2.86 -0.47 -0.16
H -2.73 1.32 -0.74
H 2.40 -0.05 -1.72
H 3.62 -0.13 -0.45
H 2.76 -1.60 -0.97

Changing bonds at start, saddle and product (Å; atoms numbered as listed): C6–H17 1.10, 1.53, 2.36; C1–H17 2.83, 1.28, 1.11